Computed activation energies (gas phase, no zero-point energy; relative to separate molecules; closed-shell steps only; from a machine-learned potential)

C=COC.O=S(=O)(Cl)Cc1ccc(C(F)(F)F)cc1
- COC(C)OS(=O)(Cl)=Cc1ccc(C(F)(F)F)cc1: Ea = 175 ± 6 kJ/mol
- COCCOS(=O)(Cl)=Cc1ccc(C(F)(F)F)cc1: Ea = 283 ± 6 kJ/mol

C=COC.O=S(=O)(Cl)CB(O)O
- COC(C)OS(=O)(Cl)=CB(O)O: Ea = 199 ± 4 kJ/mol

C=COC.O=S(=O)(Cl)C[SiH3]
- COC(C)OS(=O)(Cl)=C[SiH3]: Ea = 148 ± 3 kJ/mol
- COCCOS(=O)(Cl)=C[SiH3]: Ea = 267 ± 3 kJ/mol
- C=COCS(=O)(O)(Cl)C[SiH3]: Ea = 380 ± 3 kJ/mol

C=COC.CP(C)CS(=O)(=O)Cl
- COCCCP(C)CS(=O)(=O)Cl: Ea = 392 ± 4 kJ/mol

C=COC.O=S(=O)(Cl)CC(F)F
- COC(C)OS(=O)(Cl)=CC(F)F: Ea = 151 ± 4 kJ/mol
- COC(Cl)CS(=O)(=O)CC(F)F: Ea = 203 ± 4 kJ/mol
- COCCOS(=O)(Cl)=CC(F)F: Ea = 264 ± 4 kJ/mol

C=C(C)CS(=O)(=O)Cl.C=COC
- C=C(C)C=S(=O)(Cl)OC(C)OC: Ea = 164 ± 4 kJ/mol
- C=C(C)C=S(=O)(Cl)OCCOC: Ea = 277 ± 4 kJ/mol
- C=C(C)C(CCS(=O)(=O)Cl)OC: Ea = 363 ± 9 kJ/mol

C=COC.C[Si](C)(C)CS(=O)(=O)Cl
- COC(C)OS(=O)(Cl)=C[Si](C)(C)C: Ea = 181 ± 4 kJ/mol
- COC1CS(=O)(Cl)(C[Si](C)(C)C)O1: Ea = 210 ± 4 kJ/mol

CN.O=S(=O)(Cl)CS
- CNS(=O)(=O)CS.Cl: Ea = 81 ± 2 kJ/mol
- C[NH+]=S(=O)(O)CS.[Cl-]: Ea = 200 ± 2 kJ/mol
- CNS(=O)(O)(Cl)CS: Ea = 204 ± 2 kJ/mol

CN.CS(=O)(=O)CS(=O)(=O)Cl
- CNS(=O)(=O)CS(C)(=O)=O.Cl: Ea = 153 ± 3 kJ/mol

CN.CS(=O)(=O)Cl
- C=S(=O)=O.C[NH3+].[Cl-]: Ea = 104 ± 2 kJ/mol
- C=S(=O)([O-])[NH2+]C.Cl: Ea = 150 ± 2 kJ/mol
- CNS(C)(=O)=O.Cl: Ea = 160 ± 2 kJ/mol
- CNS(C)(=O)(O)Cl: Ea = 203 ± 2 kJ/mol
- CN=S(C)(=O)O.Cl: Ea = 207 ± 2 kJ/mol

CN.O=CCS(=O)(=O)Cl
- CNC(O)CS(=O)(=O)Cl: Ea = 71 ± 3 kJ/mol
- CNS(=O)(=O)CC=O.Cl: Ea = 97 ± 3 kJ/mol
- CNC=O.CS(=O)(=O)Cl: Ea = 109 ± 3 kJ/mol
- C=S(=O)([O-])[NH2+]C.O=CCl: Ea = 168 ± 3 kJ/mol
- C[NH+]=S(=O)(O)CC=O.[Cl-]: Ea = 221 ± 3 kJ/mol

CN.O=S(=O)(Cl)Cc1ccc(F)cc1
- C[NH3+].O=S([O-])(Cl)=Cc1ccc(F)cc1: Ea = 279 ± 4 kJ/mol